Computed barriers and reaction energies (electronic energies, gas phase; relative to separate molecules; machine-learned potential)

CC1(F)[N:3]=[C:4]1F.O=[C:1]=NC(F)=[S:2] → C[C@]1(F)[N:3]2[C:1](=O)N=C(F)[S:2][C@:4]12F ([4+2] cycloaddition): formed C1–N3, S2–C4; reaction energy -1.50 ± 0.04 eV, barrier 0.50 ± 0.04 eV

CC1(F)N=[C:3]1[F:4].O=[C:1]=NC(F)=[S:2] → CC1(F)N=[C:3]1[S:2]/C(F)=N\[C:1](=O)[F:4] (two become one): broken C3–F4; formed C1–F4, S2–C3; reaction energy -0.74 ± 0.04 eV, barrier 1.31 ± 0.04 eV

FC1=[N:5][C:4]1(F)[CH3:3].O=[C:1]=NC(F)=[S:2] → O=[C:1](/N=C(\F)[SH:2])/[N:5]=C(/F)[C:4](F)=[CH2:3] (two become one): broken C3–H6, C4–N5; formed C1–N5, S2–H6; reaction energy -1.44 ± 0.04 eV, barrier 1.45 ± 0.04 eV

CC1(F)[N:4]=[C:5]1F.O=[C:1]=N[C:2](=S)[F:3] → CC1(F)[N:4]([C:1](=O)N=[C:2]=S)[C:5]1(F)[F:3] (two become one): broken C2–F3; formed C1–N4, F3–C5; reaction energy -1.58 ± 0.04 eV, barrier 1.51 ± 0.04 eV

FC1=NC1(F)[CH3:3].O=[C:1]=NC(F)=[S:2] → O=[C:1](/N=C(/F)[SH:2])[CH2:3]C1(F)N=C1F (addition): broken C3–H4; formed C1–C3, S2–H4; reaction energy -0.45 ± 0.04 eV, barrier 2.14 ± 0.04 eV

BrCCC([CH3:1])=[CH2:2].C=C[CH:3]=[CH2:4] → C=C[CH:3]([CH2:2]C(CCBr)=[CH2:1])[CH3:4] (addition): broken C1–H5; formed C2–C3, H5–C4; reaction energy -0.89 ± 0.03 eV, barrier 1.71 ± 0.03 eV

C(C=[CH2:3])=[CH2:2].C=C(C)C[CH2:1]Br → C=C(C)C[CH:1](Br)[CH2:2]/C=C\[CH3:3] (addition): broken C1–H4; formed C1–C2, H4–C3; reaction energy -1.02 ± 0.03 eV, barrier 2.40 ± 0.09 eV

C=C(C)C[CH2:1]Br.C=C[CH:3]=[CH2:2] → C=C[CH2:3][CH2:2][CH:1](Br)CC(=C)C (addition): broken C1–H4; formed C1–C2, H4–C3; reaction energy -0.96 ± 0.03 eV, barrier 3.68 ± 0.03 eV